Calculated barriers for different R in [R]C[Si](C)(C)Cl with bromide (substitution at silicon) (electronic energies, gas phase; relative to the pair in contact; lowest routes found; from a machine-learned potential, ±0.6 kcal/mol)

R = 2-furyl: C[Si](C)(Cl)Cc1ccco1.[Br-] → C[Si](C)(Br)Cc1ccco1.[Cl-]

barrier, kcal/mol
CSC[Si](C)(C)Cl.[Br-] → CSC[Si](C)(C)Br.[Cl-]: 23.4
C#CC[Si](C)(C)Cl.[Br-] → C#CC[Si](C)(C)Br.[Cl-]: 16.7
C[Si](C)(Cl)CC(F)F.[Br-] → C[Si](C)(Br)CC(F)F.[Cl-]: 15.2
C[Si](C)(C)Cl.[Br-] → C[Si](C)(C)Br.[Cl-]: 19.9
C[Si](C)(Cl)Cc1ccco1.[Br-] → C[Si](C)(Br)Cc1ccco1.[Cl-]: 16.5